Easiest reactions found, calculated (electronic energies, gas phase; reactants and products apart; closed-shell steps only)

reaction, reaction energy, barrier (kcal/mol)
CNC1(O)CCC=NO1 >> CNC(=O)CC/C=N\O  -11 ± 1  29 ± 1
CNC1(O)CCC=NO1 >> CN.O=C1CCC=NO1  8 ± 1  38 ± 1
CNC1(O)CCC=NO1 >> C/N=C(\O)CC/C=N\O  5 ± 1  41 ± 1
CNC1(O)CCC=NO1 >> CNC(=O)CC/C=[NH+]\[O-]  -3 ± 1  45 ± 1
CNC1(O)CCC=NO1 >> C/N=C(\O)CCCN=O  20 ± 1  45 ± 1
CNC1(O)CCC=NO1 >> CNC([O-])(O)CCC#[NH+]  34 ± 1  73 ± 1
CS(=O)(=O)/C=C\C#N.c1c[nH]cn1 >> CS(=O)(=O)C(C=C=N)c1cnc[nH]1  -11 ± 1  45 ± 1
CS(=O)(=O)/C=C\C#N.c1c[nH]cn1 >> CS(=O)(O)(/C=C\C#N)n1ccnc1  46 ± 1  48 ± 1
CS(=O)(=O)/C=C\C#N.c1c[nH]cn1 >> CS(=O)(O)=CC(C#N)c1c[nH]cn1  4 ± 1  48 ± 1
C=CC/C=C/C#N.[SiH4] >> C=CCCC=C=N[SiH3]  -17 ± 1  48 ± 1
C=CC/C=C/C#N.[SiH4] >> C=CC/C=C/C=N/[SiH3]  -20 ± 1  53 ± 1
C=CC/C=C/C#N.[SiH4] >> C=CCC([SiH3])C=C=N  -1 ± 1  59 ± 1
C=CC/C=C/C#N.[SiH4] >> N#C/C=C/CCC[SiH3]  -31 ± 1  60 ± 1
C=CC/C=C/C#N.[SiH4] >> C[C@@H]1C[C@H]1[C@@H]([SiH3])C#N  -25 ± 1  60 ± 1
O=C/C=C1\NCCC1O >> O/C=C\C1=NCCC1O  3 ± 1  9 ± 1
O=C/C=C1\NCCC1O >> O=CCC1=NCCC1O  7 ± 1  66 ± 1
O=C/C=C1\NCCC1O >> C=CC(O)C(=N)CC=O  23 ± 1  85 ± 2
O=C/C=C1\NCCC1O >> O/C=C\[C@@]12N[C@@H]1C[C@H]2O  49 ± 1  86 ± 1
O=C/C=C1\NCCC1O >> CCN/C(C=O)=C\C=O  10 ± 1  91 ± 1
O=C/C=C1\NCCC1O >> N=C1C=COCCC1O  15 ± 1  97 ± 1
PC1C=CCN=C1 >> P.c1ccncc1  -9 ± 1  42 ± 1
PC1C=CCN=C1 >> Pc1cccnc1.[H][H]  3 ± 1  47 ± 1
PC1C=CCN=C1 >> C1=NCC[C@@H]2P[C@H]12  -3 ± 1  58 ± 1
PC1C=CCN=C1 >> PC1C=C[CH-][NH+]=C1  20 ± 1  63 ± 1
PC1C=CCN=C1 >> PC1=CC2CN2C1  19 ± 1  65 ± 1
PC1C=CCN=C1 >> PC1=CN2CC2C1  17 ± 1  66 ± 1
PC1C=CCN=C1 >> C1=C[C@@H]2P[C@@H]2NC1  5 ± 1  71 ± 1
C1=CCC=C1.CC/C=C\C#N >> CC[C@@H]1[C@H](C#N)[C@@H]2C=C[C@H]1C2  -27 ± 1  16 ± 1
C1=CCC=C1.CC/C=C\C#N >> CC[C@@H]1[C@H](C#N)[C@H]2C=C[C@@H]1C2  -26 ± 1  18 ± 1
C1=CCC=C1.CC/C=C\C#N >> C/C=C/C(C#N)C1CC=CC1  -19 ± 1  32 ± 1
C1=CCC=C1.CC/C=C\C#N >> CCC=C=C=NC1C=CCC1  24 ± 1  51 ± 1
C1=CCC=C1.CC/C=C\C#N >> CC/C=C\C(=N)C1C=C=CC1  60 ± 2  95 ± 1
C#[N+][O-].N#C/C=C\CC#N >> N#CC/C=C\c1ncno1  -55 ± 1  15 ± 1
N#C/C=C/C#N.[SiH4] >> N#CCC=C=N[SiH3]  -21 ± 1  49 ± 1
N#C/C=C/C#N.[SiH4] >> N#C/C=C/C=N/[SiH3]  -24 ± 1  52 ± 1
N#C/C=C/C#N.[SiH4] >> N#CC([SiH3])C=C=N  -5 ± 1  58 ± 1
N#C/C=C/C#N.[SiH4] >> N#C/C=C/[C]N[SiH3]  9 ± 1  72 ± 2
N#C/C=C/C#N.[SiH4] >> N#C/C=C(\[SiH3])C#N.[H][H]  5 ± 1  72 ± 1
C=CC#N.C=[N+]=[N-] >> N#CC1CCN=N1  -33 ± 1  10 ± 1
C=CC#N.C=[N+]=[N-] >> N#CC1CN=NC1  -35 ± 1  12 ± 1
C=CC#N.C=[N+]=[N-] >> C=CC1=NN=NC1  -15 ± 1  20 ± 1
C=CC#N.C=[N+]=[N-] >> C=CC1=NCN=N1  -28 ± 1  21 ± 1
C=CC#N.C=[N+]=[N-] >> C=NN1CC1C#N  -1 ± 1  28 ± 1
C=CC#N.C=[N+]=[N-] >> C=CC1=NC1.N#N  -34 ± 1  28 ± 1
COCC(OC(F)(F)F)c1ccccc1 >> CO[C@@H]1[C@@H](OC(F)(F)F)C12C=CCC=C2  41 ± 1  89 ± 1
C=CC(CC)CNOC >> C=CC(C=N)CC.CO  -22 ± 1  57 ± 1
C=CC(CC)CNOC >> C/C=C\CNOC.C=C  25 ± 1  59 ± 1
C#CC(CC#N)c1ccccc1 >> C#CC(=C)c1ccccc1.C#N  25 ± 1  81 ± 2
C#CC(CC#N)c1ccccc1 >> C=C/N=C\C#Cc1ccccc1  16 ± 1  96 ± 1
C#CC(CC#N)c1ccccc1 >> C1=CC(c2ccccc2)C=CN=1  28 ± 1  105 ± 2